[1,4] hydrogen shift, calculated (electronic energies, gas phase; closed-shell steps only)

(reaction energy, barrier; kJ/mol)
CONC1=CC(=C=N)C=C=C1 → CO[N-]c1cccc(C#[NH+])c1: -109 ± 9, 399 ± 4
COC/C(O)=[O+]/C → COC(=O)C[OH+]C: 25 ± 1, 29 ± 1
CN1C=CN(S)C1 → CN1CC=[N+]([S-])C1: -13 ± 2, 208 ± 2
[SiH3]CC1=CNN1 → [SiH2-]CC1=[NH+]NC1: 128 ± 2, 223 ± 2
BC1=CN(CCl)CO1 → [BH3-]c1c[n+](CCl)co1: 77 ± 2, 303 ± 2
COP(=O)([O-])OCC(C)=O → COP(=O)(O)O/C=C(/C)[O-]: 110 ± 3, 130 ± 3
COP(=O)([O-])OCc1ccc(C(F)(F)F)cc1 → COP(=O)(O)O[CH-]c1ccc(C(F)(F)F)cc1: 137 ± 5, 138 ± 5
CCCSC=C=O → CC/C=[S+]\C=C\[O-]: 107 ± 2, 202 ± 2
COP(=O)([O-])OCC(=O)O → COP(=O)(O)O/C=C(\[O-])O: 117 ± 3, 118 ± 3
COP(=O)([O-])OCc1ccc([N+](=O)[O-])cc1 → COP(=O)(O)OC=C1C=CC(=[N+]([O-])[O-])C=C1: 103 ± 5, 125 ± 5
C[C@H]1C=CN[C@@H]1S → C[C@H]1CC=[NH+][C@@H]1[S-]: 76 ± 2, 130 ± 2
COP(=O)([O-])OCC=O → COP(=O)(O)O/C=C\[O-]: 96 ± 3, 115 ± 3